Easiest reactions found, calculated (gas phase, electronic energies; relative to separate molecules; products apart, ions in contact; from a machine-learned potential)

reaction, barrier, reaction energy (kJ/mol)
C=C=NC(O)C1=NC1>>CC#N.O=CC1=NC1  101 ± 2  -55 ± 2
C=C=NC(O)C1=NC1>>N#CCN1C/C1=C\O  105 ± 2  -71 ± 2
C=C=NC(O)C1=NC1>>C=C(CC#N)/N=C/O  122 ± 3  -258 ± 2
C=C=NC(O)C1=NC1>>CC1=N[C@H](O)[C@]12C=N2  251 ± 2  -35 ± 2
C=C=NC(O)C1=NC1>>C=C=N[C@]1(O)[C@H]2CN21  260 ± 3  19 ± 2
NCC1CO1.O/N=c1/ccnns1>>O/N=C1\S[N-]N=C[C@H]1[NH2+]C[C@@H]1CO1  100 ± 4  95 ± 4
NCC1CO1.O/N=c1/ccnns1>>ON[C@]1(NC[C@@H]2CO2)C=CN=NS1  229 ± 4  -7 ± 4
COCN1C=CC=CC1>>C=C/C=C\C=N\COC  153 ± 3  52 ± 3
COCN1C=CC=CC1>>COC[N+]1=CCC=C[CH-]1  220 ± 3  94 ± 3
COCN1C=CC=CC1>>C1=CC2COCN2CC1  227 ± 9  -44 ± 3
COCN1C=CC=CC1>>COCC1C=CC=NC1  239 ± 3  -3 ± 3
COCN1C=CC=CC1>>C1=CC2COCN(C1)C2  292 ± 3  -50 ± 3
COCN1C=CC=CC1>>CO/C=[N+]1/[CH-]C=CCC1  295 ± 9  132 ± 3
COCN1C=CC=CC1>>C=C/C=C\C=N/COC  300 ± 9  72 ± 3
COCN1C=CC=CC1>>COCN1[C@H]2C=CC[C@H]21  307 ± 3  72 ± 3
O=NSC1=NC1.S=NCCl>>C=NS[N+]1=C(SCl)C1.[N-]=O  48 ± 9  28 ± 9
O=NSC1=NC1.S=NCCl>>O=NSC1(S/N=C/Cl)CN1  59 ± 9  -195 ± 9
O=NSC1=NC1.S=NCCl>>O=NSC1=CN1SNCCl  94 ± 9  -19 ± 9
O=NSC1=NC1.S=NCCl>>O=NSC1=NC1[NH+]([S-])CCl  144 ± 9  -81 ± 9
CC1(P)C2=C1C2.CC1=C(Br)CP1>>C[C@@]1(P)[C@H]2C[C@]21[C@@]1(C)PC=C1Br  25 ± 4  -312 ± 4
CC1(P)C2=C1C2.CC1=C(Br)CP1>>CC1=PC[C@]1(Br)[C@@]12C[C@@H]1[C@@]2(C)P  28 ± 4  -334 ± 4
ClC1=C=CC=C=N1>>N#C/C=C\C#CCl  33 ± 9  -132 ± 9
ClC1=C=CC=C=N1>>C#C/N=C(/Cl)C#C  113 ± 9  20 ± 9